Isomers, calculated energies in kcal/mol (gas phase, electronic energies; best shapes found; ±0.6 kcal/mol)

CC1[SiH2]CCC=C1F  0.0
C=C/C(F)=C(/C)[SiH2]C  11.3
C[C@@H]1[C@H](F)[C@@H]2CC[Si@H]12  18.4
C/C=C(F)/C=C\C[SiH3]  21.5
C=C[C@@H](F)[C@H](C)[SiH]=C  41.3
CC/C=C(/F)C(C)=[SiH2]  41.9

---

CCc1nccn1C  0.0
C/C=C1\N=CCN1C  25.1
C/C=C1\[N-]CC=[N+]1C  60.7